Lowest calculated barriers found (gas phase, no zero-point energy; products apart; ±0.5 kcal/mol)

reaction, barrier, reaction energy (kcal/mol)
C#CC#CNCC>>C#CC=C=N.C=C  50.6  12.7
C#CC#CNCC>>C#CC1=CN1CC  71.4  38.6
C#CC#CNCC>>C#CC#CN.C=C  77.7  21.1
C#CC#CNCC>>C=C=C=C1NC1C  89.2  10.0